[1,3] hydrogen shift: 6 computed examples (gas phase, electronic energies; closed-shell steps only; machine-learned potential, ±0.6 kcal/mol)

(reaction energy, barrier; kcal/mol)
- CC(Cl)[N+](=O)[O-] → C/C(Cl)=[N+](/[O-])O: 13.0, 65.1
- C=C(F)N(/N=C/C)PC → C=CNN(PC)C(=C)F: 9.6, 67.8
- [C-]#[N+]CCC(C)=O → [C-]#[N+]CCC(=C)O: 11.4, 69.8
- CC(=O)CCC(Cl)C(C)(C)C → C=C(O)CCC(Cl)C(C)(C)C: 13.4, 70.5
- CCOC(=O)CCN → CCO/C(O)=C/CN: 26.8, 78.6
- N#CCC1SCC1=O → N#CCC1SC=C1O: 14.5, 81.0